Calculated reactions, lowest barriers found (gas phase, electronic energies; products apart; closed-shell steps only)

CON(C)C12SN=C=CN1S2
  CON(C)C1(/N=C\C#N)SS1   Ea = 10.8 ± 2.1 kcal/mol, ΔE = -59.6 ± 0.8 kcal/mol
  CON(C)C(=S)S/N=C\C#N   Ea = 15.3 ± 0.8 kcal/mol, ΔE = -66.7 ± 0.8 kcal/mol

CC(C)(Br)C#CF
  CC(C)=C=C(F)Br   Ea = 40.8 ± 0.5 kcal/mol, ΔE = -12.7 ± 0.5 kcal/mol  ([1,3] shift of a group)
  Br.C=C(C)C#CF   Ea = 47.6 ± 0.5 kcal/mol, ΔE = 18.2 ± 0.5 kcal/mol  (loss of hydrogen bromide)
  CC(C#CF)CBr   Ea = 67.2 ± 0.5 kcal/mol, ΔE = 0.7 ± 0.5 kcal/mol
  CC1=C(F)C1(C)Br   Ea = 71.4 ± 0.5 kcal/mol, ΔE = -1.1 ± 0.5 kcal/mol
  CC1(Br)C/C1=C/F   Ea = 77.4 ± 2.1 kcal/mol, ΔE = -9.9 ± 0.5 kcal/mol

CCCN/C(P)=C(\C)C=O
  CCCNC(=P)/C(C)=C\O   Ea = 13.4 ± 0.7 kcal/mol, ΔE = 1.6 ± 0.7 kcal/mol  ([1,5] hydrogen shift)
  CCCNC1POC=C1C   Ea = 50.4 ± 0.7 kcal/mol, ΔE = -9.8 ± 0.7 kcal/mol
  CCCN[C@H]1P[C@]1(C)C=O   Ea = 55.8 ± 2.1 kcal/mol, ΔE = 3.8 ± 0.7 kcal/mol
  CCC/N=C(P)/C(C)=C/O   Ea = 75.8 ± 0.8 kcal/mol, ΔE = 7.0 ± 0.7 kcal/mol  ([1,5] hydrogen shift)

C=C(C=S)C(=O)/N=C\S
  C=C(C=S)/C(O)=N/C=S   Ea = 4.0 ± 0.6 kcal/mol, ΔE = -1.4 ± 0.6 kcal/mol  ([1,5] hydrogen shift)

CO[C@H]1[C@H]2C[C@H]2C[C@]1(C)C#N
  CO[C@H]1C=C(C)C[C@]1(C)C#N   Ea = 65.8 ± 2.1 kcal/mol, ΔE = -10.2 ± 0.8 kcal/mol
  CO[C@H]1C(C)=CC[C@]1(C)C#N   Ea = 68.0 ± 2.1 kcal/mol, ΔE = -11.2 ± 0.8 kcal/mol
  C=C1CC[C@](C)(C#N)[C@H]1OC   Ea = 68.3 ± 2.2 kcal/mol, ΔE = -7.1 ± 0.8 kcal/mol
  C=C1C[C@H](OC)[C@@](C)(C#N)C1   Ea = 70.4 ± 0.8 kcal/mol, ΔE = -7.7 ± 0.8 kcal/mol

O=CC12CC1=N2
  [C-]#[N+]C(=C)C=O   Ea = 3.3 ± 0.4 kcal/mol, ΔE = -50.4 ± 0.4 kcal/mol
  C=C=[N+]=C=C[O-]   Ea = 36.0 ± 0.5 kcal/mol, ΔE = -5.8 ± 0.5 kcal/mol